Computed reactions and their energies (electronic energies, gas phase; products apart; closed-shell steps only; machine-learned potential)

{
  "reactant": "C=CC(CF)N(C)C#N",
  "reactions_kj_mol": [
    {
      "product": "CN=C=NC/C=C/CF",
      "reaction_energy": 24,
      "error": 3,
      "type": "[3,3] sigmatropic shift"
    },
    {
      "product": "C#N.C=C/C(CF)=N/C",
      "reaction_energy": 70,
      "error": 3,
      "type": "loss of hydrogen cyanide"
    },
    {
      "product": "C=CC.N#C/N=C/CF",
      "reaction_energy": 69,
      "error": 3,
      "type": "loss of propene"
    },
    {
      "product": "C=C=CCF.CNC#N",
      "reaction_energy": 126,
      "error": 3
    }
  ]
}
{
  "reactant": "C=C(NC)SC(=N)N",
  "reactions_kj_mol": [
    {
      "product": "CNC(C)=S.N#CN",
      "reaction_energy": 2,
      "error": 2
    },
    {
      "product": "CNC(C)=S.N=C=N",
      "reaction_energy": 17,
      "error": 2
    },
    {
      "product": "C/[NH+]=C(/C)SC(=N)[NH-]",
      "reaction_energy": 120,
      "error": 2,
      "type": "[1,5] hydrogen shift"
    },
    {
      "product": "C/[NH+]=C(\\C)SC(=N)[NH-]",
      "reaction_energy": 131,
      "error": 2,
      "type": "[1,5] hydrogen shift"
    }
  ]
}
{
  "reactant": "O=C(O)C(CC1CC1)C1CC1",
  "reactions_kj_mol": [
    {
      "product": "C=CCCC(C(=O)O)C1CC1",
      "reaction_energy": -21,
      "error": 2
    },
    {
      "product": "C=C(C)CC(C(=O)O)C1CC1",
      "reaction_energy": -35,
      "error": 2
    },
    {
      "product": "O.O=C=C(CC1CC1)C1CC1",
      "reaction_energy": 158,
      "error": 2,
      "type": "loss of water"
    }
  ]
}
{
  "reactant": "O=C(O)CCc1ccc(Cl)cc1",
  "reactions_kj_mol": [
    {
      "product": "O=C1CCC2(C=CC(Cl)=CC2)O1",
      "reaction_energy": 110,
      "error": 4
    },
    {
      "product": "CCc1ccc(Cl)cc1.O=C=O",
      "reaction_energy": -18,
      "error": 4,
      "type": "loss of carbon dioxide"
    },
    {
      "product": "O=C(O)[C@@H]1C[C@]12C=CC(Cl)=CC2",
      "reaction_energy": 158,
      "error": 4
    },
    {
      "product": "O=C1CC[C@@H]2C=CC(Cl)=C[C@H]2O1",
      "reaction_energy": 133,
      "error": 4
    },
    {
      "product": "C=Cc1ccc(Cl)cc1.O[C]O",
      "reaction_energy": 297,
      "error": 4
    },
    {
      "product": "C=Cc1ccc(Cl)cc1.O=CO",
      "reaction_energy": 120,
      "error": 4,
      "type": "loss of formic acid"
    }
  ]
}
{
  "reactant": "CCOC(O)(O)C(C)(C)O",
  "reactions_kj_mol": [
    {
      "product": "CC(C)(O)C(=O)O.CCO",
      "reaction_energy": 13,
      "error": 2,
      "type": "loss of ethanol"
    },
    {
      "product": "CCOC(=O)C(C)(C)O.O",
      "reaction_energy": -6,
      "error": 2,
      "type": "loss of water"
    },
    {
      "product": "C=C.CC(C)(O)C(O)(O)O",
      "reaction_energy": 72,
      "error": 2,
      "type": "loss of ethylene"
    },
    {
      "product": "C.CCOC(O)(O)C(C)=O",
      "reaction_energy": 48,
      "error": 2,
      "type": "loss of methane"
    }
  ]
}
{
  "reactant": "C=C1CC(C)C(C)(C)N1",
  "reactions_kj_mol": [
    {
      "product": "CC1=NC(C)(C)C(C)C1",
      "reaction_energy": -33,
      "error": 3
    },
    {
      "product": "C.C=C1CC(C)C(C)=N1",
      "reaction_energy": 50,
      "error": 3,
      "type": "loss of methane"
    }
  ]
}